Computed reactions and their energies (gas phase, no zero-point energy; relative to separate molecules; products apart, ions in contact; closed-shell steps only)

CC[C@H](C=O)[C@H:1]([SH:2])[S:3]C → CCC(C=O)[CH:1]=[S:2].C[SH:3] (loss of methanethiol): broken C1-S3, S2-H4; formed S3-H4; reaction energy 21.9 ± 0.6 kcal/mol

CC[C@@H]([C@@H](SC)[SH:3])[CH:1]=[O:2] → CC[C@H]1[C@@H](SC)[S:3][C@@H:1]1[OH:2] (rearrangement): broken S3-H4; formed C1-S3, O2-H4; reaction energy 1.2 ± 0.6 kcal/mol

CC[C@H:1](C=O)[C@@H:2](SC)[SH:3] → CC/[C:1](C=O)=[CH:2]/SC.[SH2:3] (loss of hydrogen sulfide): broken C1-H4, C2-S3; formed S3-H4; reaction energy 13.6 ± 0.6 kcal/mol

CC[C@H:1](C=O)[C@H:2](S)[S:3]C → CC/[C:1](C=O)=[CH:2]\S.C[SH:3] (loss of methanethiol): broken C1-H4, C2-S3; formed S3-H4; reaction energy 13.5 ± 0.7 kcal/mol

CC[C@H:1](C=[O:2])[C@H](S)SC → CC/[C:1](=C/[OH:2])C(S)SC ([1,3] hydrogen shift): broken C1-H3; formed O2-H3; reaction energy 4.4 ± 0.6 kcal/mol

CC[C@H:1]([CH:2]=O)[C@@H:3](SC)[SH:4] → CC/[CH:1]=[C:3](\SC)[SH:4].O=[CH2:2] (loss of formaldehyde): broken C1-C2, C3-H5, S4-H6; formed C2-H6, S4-H5; reaction energy 26.7 ± 0.6 kcal/mol

* * *

Cn1osn(S)cc1N.O=N[CH:3]([C:2]#[N:1])[OH:4] → Cn1osn(S)cc1N.O=N[CH:3]=[O:4].[NH+:1]#[C-:2] (fragmentation): broken C2-C3, O4-H5; formed N1-H5; reaction energy 33.0 ± 2.3 kcal/mol

* * *

C=C[C@H](CC)[C@H:1]([SH:2])[Cl:3] → C=CC(CC)[CH:1]=[S:2].[ClH:3] (loss of hydrogen chloride): broken C1-Cl3, S2-H4; formed Cl3-H4; reaction energy 15.5 ± 0.6 kcal/mol

C=C[C@H:1](CC)[C@H:2](S)[Cl:3] → C=C/[C:1](CC)=[CH:2]\S.[ClH:3] (loss of hydrogen chloride): broken C1-H4, C2-Cl3; formed Cl3-H4; reaction energy 10.9 ± 0.6 kcal/mol

CC[C@H]([C@@H](Cl)[SH:3])[CH:2]=[CH2:1] → CC[C@@H]1[C@@H](Cl)[S:3][C@H:2]1[CH3:1] (rearrangement): broken S3-H4; formed C1-H4, C2-S3; reaction energy -8.5 ± 0.6 kcal/mol

CC[C@H]([C@@H](Cl)[SH:3])[CH:2]=[CH2:1] → CC[C@@H]1[C@@H](Cl)[S:3][CH2:1][CH2:2]1 (rearrangement): broken S3-H4; formed C1-S3, C2-H4; reaction energy -21.2 ± 0.6 kcal/mol

* * *

C[SiH]1CC([CH2:3][O:2][CH3:1])=[CH:4]N1 → C[SiH]1CC(=[CH2:3])[CH2:4]N1.[CH2:1]=[O:2] (loss of formaldehyde): broken C1-H5, O2-C3; formed C4-H5; reaction energy 15.9 ± 0.6 kcal/mol

C[SiH]1CC([CH2:3][O:2][CH3:1])=CN1 → C[SiH]1CC([CH3:3])=CN1.[CH2:1]=[O:2] (loss of formaldehyde): broken C1-H4, O2-C3; formed C3-H4; reaction energy 9.2 ± 0.6 kcal/mol

* * *

CC[CH:1](C)[N:2](C(C)(C)N)[OH:3] → CC/[C:1](C)=[N:2]/C(C)(C)N.[OH2:3] (loss of water): broken C1-H4, N2-O3; formed O3-H4; reaction energy -24.9 ± 0.7 kcal/mol

CCC(C)[N:1]([OH:2])[C:3](C)(C)N → CCC(C)[N:1]=[O:2].C[CH:3](C)N (fragmentation): broken N1-C3, O2-H4; formed C3-H4; reaction energy 23.2 ± 0.7 kcal/mol

* * *

O=CC(Cl)C([O:3][NH:2][CH3:1])=[O:4] → O=CC(Cl)C(=[O:3])[OH:4].[CH2:1]=[NH:2] (fragmentation): broken C1-H5, N2-O3; formed O4-H5; reaction energy -18.3 ± 0.6 kcal/mol

CNOC(=O)[CH:1](Cl)C=[O:2] → CNOC(=O)/[C:1](Cl)=C\[OH:2] ([1,3] hydrogen shift): broken C1-H3; formed O2-H3; reaction energy -4.5 ± 0.6 kcal/mol

* * *

C1C[CH:3]([O:2][Cl:1])[S:4]C1 → C1C[CH:3]([Cl:1])[O:2][S:4]C1 (rearrangement): broken Cl1-O2, C3-S4; formed Cl1-C3, O2-S4; reaction energy -25.6 ± 0.5 kcal/mol

* * *

CSn1[nH][nH:1]c([OH:2])c[n:3]1[F:4] → CSN1N[N:1]=C([OH2+:2])C=[N:3]1.[F-:4] (loss of fluoride): broken N1-H5, N3-F4; formed O2-H5; reaction energy 62.6 ± 0.7 kcal/mol

* * *

Cl[C@:2]1(C(C#CBr)=[S:1])C[C@H]2[NH:3][N:4]21 → Cl/[C:2](CC1[N:3]=[N:4]1)=C(\C#CBr)[SH:1] (rearrangement): broken C2-N4, N3-H5; formed S1-H5; reaction energy -15.4 ± 0.8 kcal/mol

S=C(C#CBr)[C@@]1(Cl)C[C@H:1]2N[N:2]12 → S=C(C#CBr)C1(Cl)C[CH:1]=[NH+][N-:2]1 (ring opening): broken C1-N2; reaction energy -17.7 ± 0.8 kcal/mol

S=[C:1](C#[C:2]Br)[C@:3]1(Cl)N2N[C@@H]2[CH2:4]1 → Cl[C:3]1=[CH:4]C2NN21.S=[C:1]=C=[CH:2]Br (fragmentation): broken C1-C3, C4-H5; formed C2-H5; reaction energy 30.5 ± 0.8 kcal/mol

* * *

CC(C)[CH:3]([C:2](=N)C#[CH:1])[NH2:4] → CC(C)[CH:3]=[NH:4].N=[C:2]=C=[CH2:1] (fragmentation): broken C2-C3, N4-H5; formed C1-H5; reaction energy 30.2 ± 0.6 kcal/mol

C#CC(=[NH:1])[CH:2](N)C(C)C → C#C/C([NH2:1])=[C:2](\N)C(C)C ([1,3] hydrogen shift): broken C2-H3; formed N1-H3; reaction energy -0.6 ± 0.6 kcal/mol

CC(C(N)C(=N)[C:2]#[CH:1])[CH3:3] → C[C@H]1[C@H](N)C(=N)[C:2](=[CH2:1])[CH2:3]1 (rearrangement): broken C3-H4; formed C1-H4, C2-C3; reaction energy -32.0 ± 0.6 kcal/mol

CC(C(N)C(=N)[C:2]#[CH:1])[CH3:3] → C[C@@H]1[C@H](N)C(=N)[C:2](=[CH2:1])[CH2:3]1 (rearrangement): broken C3-H4; formed C1-H4, C2-C3; reaction energy -31.3 ± 0.6 kcal/mol

CC(C)C(C(=N)[C:2]#[CH:1])[NH2:3] → CC(C)C1C(=N)[C:2](=[CH2:1])[NH:3]1 (rearrangement): broken N3-H4; formed C1-H4, C2-N3; reaction energy -9.9 ± 0.6 kcal/mol

C#CC(=N)[CH:1]([NH2:2])[CH:3](C)C → C#CC(=N)[CH:1]=[NH:2].C[CH2:3]C (fragmentation): broken C1-C3, N2-H4; formed C3-H4; reaction energy 21.7 ± 0.6 kcal/mol

* * *

NC[c:2]1nc(Cl)[cH:3]o1.OC(O)[SiH2:1]O → NC[C@H:2]1N=C(Cl)[C@H:3]([Si@H:1](O)C(O)O)O1 (addition): broken Si1-H4; formed Si1-C3, H4-C2; reaction energy -15.5 ± 0.9 kcal/mol

NCc1n[c:2](Cl)[cH:3]o1.O[SiH2]C(O)[OH:1] → NCC1=N[C@@:2](Cl)([O:1][C@@H](O)[SiH2]O)[CH2:3]O1 (addition): broken O1-H4; formed O1-C2, H4-C3; reaction energy -12.5 ± 0.9 kcal/mol

NCc1n[c:2](Cl)[cH:3]o1.O[SiH2]C(O)[OH:1] → NCC1=N[C@@:2](Cl)([O:1][C@H](O)[SiH2]O)[CH2:3]O1 (addition): broken O1-H4; formed O1-C2, H4-C3; reaction energy -10.5 ± 0.9 kcal/mol

NC[c:2]1nc(Cl)[cH:3]o1.O[SiH2][CH:1](O)O → NC[C@H:2]1N=C(Cl)[C@H:3]([C:1](O)(O)[SiH2]O)O1 (addition): broken C1-H4; formed C1-C3, H4-C2; reaction energy -11.7 ± 0.9 kcal/mol

* * *

C=C1N(O)O[C:4]1=[CH2:3].C[NH:1]C#[C:2]F → C=C1N(O)O[C:4]1([C:2](F)=C=[N:1]C)[CH3:3] (addition): broken N1-H5; formed C2-C4, H5-C3; reaction energy -50.9 ± 0.8 kcal/mol